Computed reactions and their energies (electronic energies, gas phase; machine-learned potential, ±0.9 kJ/mol)

From CC(=O)[O-]
  C=C([O-])O   reaction energy +98 kJ/mol  ([1,3] hydrogen shift)
  O=CC[O-]   reaction energy +203 kJ/mol